Computed reactions, easiest found (electronic energies, gas phase; products apart; closed-shell steps only; machine-learned potential)

CC1PCSCC1=O
- C=C(O)C(C)PC=S: activation energy 2.18 ± 0.02 eV; reaction energy 1.27 ± 0.02 eV
- C[C@@H]1P2CSC[C@@]12O: activation energy 2.54 ± 0.03 eV; reaction energy 0.47 ± 0.02 eV
- C=PC(C)C(=O)CS: activation energy 2.54 ± 0.03 eV; reaction energy 0.85 ± 0.02 eV
- C/C=P/CSCC=O: activation energy 2.81 ± 0.02 eV; reaction energy 1.13 ± 0.02 eV
- CC1=C(O)CSCP1: activation energy 3.24 ± 0.02 eV; reaction energy 0.51 ± 0.02 eV
- C=CPCSCC=O: activation energy 3.74 ± 0.02 eV; reaction energy 1.25 ± 0.02 eV

* * *

COC1=CCC(Cl)O1
- COc1ccco1.Cl: activation energy 1.81 ± 0.03 eV; reaction energy 0.24 ± 0.02 eV
- COC(=O)[C@@H]1C[C@H]1Cl: activation energy 2.26 ± 0.09 eV; reaction energy -0.43 ± 0.02 eV

* * *

C/C=C\C1=C(C)N=CCC1
- C=C1N=CCC/C1=C/CC: activation energy 1.69 ± 0.03 eV; reaction energy 0.08 ± 0.03 eV
- C=C/C=C1/CCC=NC1C: activation energy 1.79 ± 0.03 eV; reaction energy 0.13 ± 0.03 eV
- C=C[C@@H]1[C@H]2CCC=N[C@@]12C: activation energy 2.70 ± 0.09 eV; reaction energy 0.49 ± 0.03 eV
- C=C1N2CCCC12/C=C\C: activation energy 4.26 ± 0.09 eV; reaction energy 1.32 ± 0.03 eV

* * *

COC1=CN(C)C(C)C(C)=C1
- COC1=CC(C)(C)C(C)N=C1: activation energy 2.48 ± 0.03 eV; reaction energy -0.42 ± 0.03 eV
- COC1=CC(C)=CN(C)C1C: activation energy 2.51 ± 0.09 eV; reaction energy -0.19 ± 0.03 eV
- COC1=C[C@@]2(C)C[C@H]2N(C)C1: activation energy 2.89 ± 0.03 eV; reaction energy 0.53 ± 0.03 eV
- COC1=CN(C)[C@@H](C)[C@@H]2C[C@H]12: activation energy 3.17 ± 0.04 eV; reaction energy 0.48 ± 0.03 eV
- C=C/C(C)=C\C(/C=N/C)OC: activation energy 3.18 ± 0.03 eV; reaction energy 0.77 ± 0.03 eV